Isomers, calculated energies in kJ/mol (gas phase, no zero-point energy; best shapes found)

isomer,energy
CB/C(C=O)=C/N=C=CC,0
CB/C(C=O)=C\N=C=CC,5 ± 3
CBC1=CO[C@@H](C)C2=N[C@@H]12,56 ± 3

---

isomer,energy
C=CN(C(=O)C(=O)O)C1CC1,0
C#CN(C(O)=C(O)O)C1CC1,272 ± 3
C=C=[N+](C([O-])=C(O)O)C1CC1,324 ± 9